Computed reactions, easiest found (gas phase, electronic energies; reactants and products apart; from a machine-learned potential, ±4 kJ/mol)

# NC#CCON.NCSC(=O)F
- C=N.N=C=CCON.OC(F)=S: barrier 119 kJ/mol   ΔE +91 kJ/mol
- NC#CCONC(O)(F)SCN: barrier 155 kJ/mol   ΔE +5 kJ/mol
- NCS.NOCC#CNC(=O)F: barrier 194 kJ/mol   ΔE -1 kJ/mol
- N=C=C(CON)OC(F)SCN: barrier 246 kJ/mol   ΔE +32 kJ/mol